Computed reactions, easiest found (electronic energies, gas phase; reactants and products apart)

product, barrier, reaction energy (kcal/mol)

CC(CO)N=S.SCC1=CCO1
C[C@H](CO)NS[C@@]1(CS)C=CO1	15.1 ± 2.2	-35.3 ± 2.2
CC(C)(CCl)C(=N)C(O)O
CC(C)(CCl)C(=N)C=O.O	47.6 ± 0.7	9.4 ± 0.7
CC(C)CCl.O=CO.[C-]#[NH+]	86.2 ± 0.7	26.7 ± 0.7
CC(C)(C#N)CCl.O[C]O.[H][H]	89.8 ± 0.7	60.7 ± 0.7
CNC1=CCN1
C=CC(=N)NC	27.7 ± 0.4	-24.8 ± 0.4
C[N-]C1=CC[NH2+]1	64.3 ± 0.4	29.7 ± 0.4
C/N=C1/CCN1	69.6 ± 0.4	-14.1 ± 0.4
CNC1=NCC1	75.4 ± 0.4	-14.2 ± 0.4
S=C1CC[C@]2(Cl)C[C@H]1O2
C=CC(=S)CCC(=O)Cl	48.0 ± 2.1	-11.0 ± 0.6
C=C(Cl)CCC(=S)C=O	58.6 ± 0.6	2.5 ± 0.6
OC1CC(Cl)=CCC1=S	66.5 ± 0.6	-13.5 ± 0.6
C/C=N\C.FC1CNCN1
CN[C@H](C)N1CNC[C@H]1F	42.4 ± 0.7	-16.5 ± 0.7
CN[C@H](C)[C@@]1(F)CNCN1	71.7 ± 0.7	-22.9 ± 0.7
CN[C@H](C)[C@@H]1NC[C@@H](F)N1	81.7 ± 0.7	-23.2 ± 0.7
C.C/N=C\N1CNCC1F	85.1 ± 0.7	-6.3 ± 0.7
CCN(C)OCCl
CCN(C)COCl	49.2 ± 0.5	7.5 ± 0.5
C=NCC.OCCl	53.6 ± 0.5	-15.6 ± 0.5
C/C=N/C.OCCl	54.4 ± 0.5	-19.6 ± 0.5
CN1CCCO1.Cl	65.3 ± 0.5	3.9 ± 0.5
O=CC(Br)=C=CC(F)S
FC(S)/C=C1\OC=C1Br	42.9 ± 0.7	16.6 ± 0.7
O/C=C(/Br)C#CC(F)S	45.3 ± 0.7	7.6 ± 0.6
F.O=CC(Br)=C=CC=S	46.1 ± 0.6	8.9 ± 0.6
C#CC(Br)C=O.FC=S	47.3 ± 0.6	24.0 ± 0.6
F.O=CC(Br)=C=C=CS	63.0 ± 0.6	14.4 ± 0.6
O=CC1=C(Br)CC(F)S1	75.1 ± 0.7	-36.2 ± 0.6
C=C(Br)C(=O)C(C)N
CC(N)C1=C(Br)CO1	54.7 ± 0.6	26.9 ± 0.6
C=CN.CC(Br)=C=O	65.0 ± 0.6	30.1 ± 0.6
C=C(Br)/C(O)=C(/C)N	70.4 ± 0.6	5.4 ± 0.6